COCCN=C=S with 16 partners: lowest computed barriers found (electronic energies, gas phase; relative to separate molecules; products in contact; closed-shell steps only; machine-learned potential)

barrier and reaction energy in kcal/mol
trimethylamine → COCC/N=C(\[S-])[N+](C)(C)C   7 ± 1   -1 ± 1
dimethylborane → COCC/N=C/SB(C)C   14 ± 1   -29 ± 1
formonitrile oxide → COCC/N=c1\oncs1   15 ± 1   -33 ± 1
ozone → COCC/N=C1\OOOS1   15 ± 1   -25 ± 1
hydroxyborane → COCCN(BO)C=S   16 ± 1   -45 ± 1
acetic acid → COCCNC(=S)OC(C)=O   21 ± 1   -7 ± 1
methyl azide → COCCn1nnn(C)c1=S   25 ± 1   -34 ± 1
hydrogen chloride → COCCNC(=S)Cl   26 ± 1   -8 ± 1
phosphaethene → COC/C=N\C(=S)PC   27 ± 1   -15 ± 1
furan → COCCN1C(=S)[C@@H]2C=C[C@H]1O2   33 ± 1   3 ± 1
1,3-butadiene → COCCN1CC=CCC1=S   34 ± 1   -30 ± 1
hydrogen sulfide → COCCN=C(S)S   36 ± 1   -2 ± 1
hydroxylamine → COCC/N=C(/S)NO   38 ± 1   1 ± 1
isoprene → C=C(C)CCC(=S)/N=C\COC   39 ± 1   -6 ± 1
methyl vinyl ether → CO/C=C/C(S)=N\CCOC   48 ± 1   -4 ± 1
hydrazine → COCC/N=C/[S-].N=[NH2+]   59 ± 2   52 ± 2